Substituent effects on [R]C(N)(O)CC=O (loss of ammonia), computed (electronic energies, gas phase; products apart; lowest routes found)

R = 4-aminophenyl: Nc1ccc(C(N)(O)CC=O)cc1 → N.Nc1ccc(C(=O)CC=O)cc1

R,barrier / kcal/mol,reaction energy / kcal/mol
4-aminophenyl,37.8 ± 0.9,5.8 ± 0.9
vinyl,39.0 ± 0.6,6.7 ± 0.6
carboxy,39.2 ± 0.7,12.0 ± 0.6
chloro,39.6 ± 0.5,8.2 ± 0.5
isopropyl,40.8 ± 0.6,7.6 ± 0.6
H,41.6 ± 0.4,15.4 ± 0.4